Substituent effects on [R]COC(C)=O with hydrogen fluoride (addition), computed (gas phase, no zero-point energy; relative to separate molecules; lowest routes found; ±0.6 kcal/mol)

R = fluoro: CC(=O)OCF.F → CC(O)(F)OCF

R,barrier / kcal/mol,reaction energy / kcal/mol
H,31.2,1.8
2-hydroxyethyl,31.3,1.8
isopropenyl,31.4,1.8
difluoromethyl,32.8,1.8
dihydroxyboryl,33.4,1.8
fluoro,33.7,-0.8
trifluoromethoxy,37.2,1.1